Isomers, calculated energies in eV (electronic energies, gas phase; best shapes found; ±0.03 eV)

isomer,energy
CCC1=C(/C=C/N)CC1,0.00
CCCCCC#CC=N,0.50
C/C=C/CCC#CCN,0.76
CCC1CCC1=C=CN,0.79